Lowest calculated barriers found (electronic energies, gas phase; products apart; from a machine-learned potential, ±0.5 kcal/mol)

reaction, barrier, reaction energy (kcal/mol)
C#CCCC(O)Oc1ccccc1 -> C#CCCC=O.O=C1C=CC=CC1 | 47 | +31
C#CCCC(O)Oc1ccccc1 -> C#CCCC(=O)O.c1ccccc1 | 94 | -10
C#CCCC(O)Oc1ccccc1 -> C=C1CCC1(O)Oc1ccccc1 | 102 | -9